Easiest reactions found, calculated (gas phase, no zero-point energy; reactants and products apart)

CC[Si](C)(S)Br

| product | barrier (kcal/mol) | reaction energy (kcal/mol) | kind |
|---|---|---|---|
| Br.CC[Si](C)=S | 46.8 ± 0.4 | 49.7 ± 0.4 | loss of hydrogen bromide |
| CC.C[Si](=S)Br | 53.9 ± 0.4 | 24.9 ± 0.4 | loss of ethane |
| C.CC[Si](=S)Br | 55.2 ± 0.4 | 24.3 ± 0.4 | loss of methane |
| Br.C=[Si](S)CC | 76.4 ± 0.4 | 80.1 ± 0.4 | loss of hydrogen bromide |
| C=[Si](Br)CC.S | 79.9 ± 0.4 | 71.9 ± 0.4 | loss of hydrogen sulfide |
| C[Si](C)(S)CBr | 86.0 ± 0.4 | 25.9 ± 0.4 |  |

CC1=CNOC1.O=C1CC2CN12

| product | barrier (kcal/mol) | reaction energy (kcal/mol) | kind |
|---|---|---|---|
| C[C@]1([C@]2(O)C[C@H]3CN32)C=NOC1 | 23.2 ± 0.8 | -25.5 ± 0.8 | addition |
| C[C@H]1CON[C@@H]1OC1=C[C@H]2CN12 | 42.9 ± 0.8 | 11.6 ± 0.8 | addition |